Computed activation energies (electronic energies, gas phase; relative to separate molecules; closed-shell steps only)

From C=C1SC=C1N.C=CC(N)=C=O
→ C=C1S[C@@H]2C(=O)C(N)=CC[C@]12N: activation energy 15 ± 1 kcal/mol  ([4+2] cycloaddition)
→ NC1=CCCC2(SC=C2N)C1=O: activation energy 18 ± 1 kcal/mol  ([4+2] cycloaddition)
→ NC(=C=O)[C@@H]1CCC2=C(N)[C@@H]1S2: activation energy 31 ± 1 kcal/mol  ([4+2] cycloaddition)

---

From CCCNC1N=C=CC=C1Br
→ CCCN/C=C(Br)\C=C/C#N: activation energy 2 ± 1 kcal/mol  (ring opening)
→ CCCN[C@@H]1N=C2C=C[C@@]21Br: activation energy 48 ± 1 kcal/mol  (ring closure (ring of 4))
→ C=NC1N=C=CC=C1Br.CC: activation energy 110 ± 1 kcal/mol  (loss of ethane)

---

From CNOC#CO
→ C=N.O=C=CO: activation energy 12 ± 1 kcal/mol

---

From C=C1NCON1.O=CC12CN1N2
→ O[C@@H](CC1=NCON1)[C@@]12CN1N2: activation energy 5 ± 1 kcal/mol  (addition)
→ C=C1NOCN1[C@@H](O)[C@]12CN1N2: activation energy 32 ± 1 kcal/mol  (addition)

---

From C/N=C/[C@@H]1C[Si@H](CF)N=N1
→ CN1C=CC[SiH]1CF.N#N: activation energy 7 ± 1 kcal/mol  (loss of nitrogen)
→ C=N[C@@H]1[C@@H]2C[Si@H](CF)NN12: activation energy 52 ± 1 kcal/mol
→ CN/C=C1/C[SiH](CF)N=N1: activation energy 58 ± 1 kcal/mol  ([1,3] hydrogen shift)

---

From NC12CC1=CC(=O)O2
→ C=C(C=C=O)C(N)=O: activation energy 5 ± 1 kcal/mol
→ N=C1C/C1=C/C(=O)O: activation energy 28 ± 1 kcal/mol

---

From C[C@@H]1C=CCC[C@H]1N
→ CC1=CCCC=C1.N: activation energy 69 ± 1 kcal/mol  (loss of ammonia)
→ CC/C=C\C(C)C=N: activation energy 103 ± 1 kcal/mol
→ CC/C=C\CCC=N: activation energy 103 ± 1 kcal/mol

---

From CC1(N)C=CCCO1
→ CC(=N)/C=C\CCO: activation energy 56 ± 1 kcal/mol
→ C=C(N)/C=C\CCO: activation energy 57 ± 1 kcal/mol
→ C/C(N)=C\CCC=O: activation energy 70 ± 1 kcal/mol
→ C=C/C=C\C(C)(N)O: activation energy 72 ± 1 kcal/mol
→ C[C@@]12N[C@@H]1CCCO2: activation energy 79 ± 1 kcal/mol
→ C=CCCOC(C)=N: activation energy 80 ± 2 kcal/mol
→ C.N=C1C=CCCO1: activation energy 99 ± 2 kcal/mol  (loss of methane)